Computed reactions and their energies (electronic energies, gas phase; products apart; from a machine-learned potential, ±0.03 eV)

{
 "reactant": "C=COC(C)(N)SC(=C)CC",
 "reactions_ev": [
  {
   "product": "C=C(S)CC.C=COC(C)=N",
   "reaction_energy": 0.34
  },
  {
   "product": "C=COC(C)=N.CCC(C)=S",
   "reaction_energy": 0.13
  },
  {
   "product": "C=C(CC)SC(C)=N.CC=O",
   "reaction_energy": -0.09,
   "type": "loss of acetaldehyde"
  },
  {
   "product": "C=C(CC)SC(C)=N.C=CO",
   "reaction_energy": 0.31
  },
  {
   "product": "C/C=C1/CCCOC(C)(N)S1",
   "reaction_energy": -0.83
  },
  {
   "product": "C/C=C1\\CCCOC(C)(N)S1",
   "reaction_energy": -0.76
  }
 ]
}